Calculated barriers (gas phase, no zero-point energy; relative to separate molecules; from a machine-learned potential)

Reactions of BCC(Br)C(C)(C)CCC
- B/C=C/C(C)(C)CCC.Br: barrier 43.6 ± 0.7 kcal/mol  (loss of hydrogen bromide)
- BCC(Br)C(C)(C)C.C=C: barrier 94.8 ± 2.1 kcal/mol  (loss of ethylene)


Reactions of C=NCC(=C)OCC
- C#N.C=C(C)OCC: barrier 47.7 ± 0.6 kcal/mol  (loss of hydrogen cyanide)
- C=C.C=NCC(C)=O: barrier 49.4 ± 0.6 kcal/mol  (loss of ethylene)
- CCOC12CCN1C2: barrier 53.8 ± 0.6 kcal/mol
- CCOC1C=NCC1: barrier 72.4 ± 0.6 kcal/mol
- C#CCN=C.CCO: barrier 82.0 ± 0.6 kcal/mol  (loss of ethanol)


Reactions of C#CC(CC)(NCC)OCC
- C#C/C(CC)=N\CC.CCO: barrier 48.6 ± 0.8 kcal/mol  (loss of ethanol)
- C#CC(O)(CC)NCC.C=C: barrier 67.9 ± 0.8 kcal/mol  (loss of ethylene)
- C=C1[C@H](C)[C@]1(NCC)OCC: barrier 100.3 ± 0.8 kcal/mol


Reactions of C=CC1(CC)SN1C
- C=C/C(CC)=[N+](/C)[S-]: barrier 34.2 ± 2.1 kcal/mol  (ring opening)
- C=C[C-](CC)/[S+]=N/C: barrier 36.8 ± 0.6 kcal/mol  (ring opening)
- C=NS/C(=C\C)CC: barrier 37.5 ± 0.6 kcal/mol
- C=C[C-](CC)/[S+]=N\C: barrier 47.2 ± 2.1 kcal/mol  (ring opening)
- C/C=C1/SN1C.C=C: barrier 66.3 ± 0.6 kcal/mol  (loss of ethylene)
- C/C=C1\SN1C.C=C: barrier 66.5 ± 0.6 kcal/mol  (loss of ethylene)


Reactions of C=C=C(N)N=C.CNC#CO
- C=CC(N)=[N+]=C.CNC#C[O-]: barrier 7.2 ± 0.8 kcal/mol  (hydrogen transfer between molecules)


Reactions of CC1=C(C=O)CC(C)(Cl)BO1
- CC1=C(C=O)CC(C)B(Cl)O1: barrier 25.2 ± 0.8 kcal/mol
- C=C1OBC(C)(Cl)C/C1=C/O: barrier 32.6 ± 0.8 kcal/mol  ([1,5] hydrogen shift)
- C[C@]1(Cl)BO[C@H]2COC=C2C1: barrier 75.7 ± 0.8 kcal/mol
- C[C@H]1OB[C@@]2(Cl)C[C@]1(C=O)C2: barrier 75.8 ± 2.1 kcal/mol
- C[C@]12C[C@](Cl)(BO1)C[C@@H]2C=O: barrier 105.2 ± 0.8 kcal/mol


Reactions of CCC(C)(C)C(F)(S)C(C)C
- CCC(C)(C)C(=S)C(C)C.F: barrier 41.6 ± 0.8 kcal/mol  (loss of hydrogen fluoride)
- CCC(C)(C)C(S)=C(C)C.F: barrier 59.4 ± 0.8 kcal/mol  (loss of hydrogen fluoride)
- CCC(C)(C)C(F)=C(C)C.S: barrier 66.6 ± 0.8 kcal/mol  (loss of hydrogen sulfide)
- CCC.CCC(C)(C)C(F)=S: barrier 74.9 ± 0.8 kcal/mol
- CC(C)C(F)=S.CCC(C)C: barrier 77.1 ± 0.8 kcal/mol
- CC[C@](C)(S)[C@](C)(F)C(C)C: barrier 87.8 ± 0.8 kcal/mol
- C=C(C)CC.CC(C)C(F)S: barrier 102.6 ± 0.8 kcal/mol
- C=C(C)C(F)(S)C(C)C.CC: barrier 113.2 ± 0.8 kcal/mol  (loss of ethane)


Reactions of C=NC1NN1
- C=N[CH-][NH+]=N: barrier 38.6 ± 0.4 kcal/mol  (ring opening)


Reactions of C#CNSCS.NC1=CCC1=O
- C#CNSCS.N=C1CCC1=O: barrier 26.0 ± 0.8 kcal/mol


Reactions of CCNC(OCC)C(C)(O)O
- CCNC(OCC)C(C)=O.O: barrier 49.6 ± 0.8 kcal/mol  (loss of water)
- C=C.CCNC(O)C(C)(O)O: barrier 72.1 ± 0.8 kcal/mol  (loss of ethylene)
- C.CCNC(OCC)C(=O)O: barrier 88.0 ± 0.8 kcal/mol  (loss of methane)
- CC(O)(O)C=N.CCOCC: barrier 92.3 ± 0.8 kcal/mol
- C.C=NC(OCC)C(C)(O)O: barrier 92.4 ± 2.1 kcal/mol  (loss of methane)


Reactions of C1OP[C@H]2O[C@@H]12.C[SiH2]C(F)Cl
- C[Si@@H](O[C@H]1COPC1)[C@@H](F)Cl: barrier 46.1 ± 0.8 kcal/mol
- C[C@@H]1POC[C@@H]1O[SiH2][C@@H](F)Cl: barrier 61.9 ± 0.8 kcal/mol


Reactions of C/N=C1/SC1=S.F[C@]12C[Si@H]1S2
- C=C(F)/[S+]=[SiH]/SC([S-])=C=NC: barrier 2.5 ± 0.8 kcal/mol
- CNC([S-])=C=S.FC12C[Si]1=[S+]2: barrier 24.7 ± 2.2 kcal/mol